Computed reactant, transition state and product (electronic energies, gas phase; ±2 kJ/mol)

OC#C[C@@H]1CC[C@@H]1Br → Br.OC#CC1C=CC1 (loss of hydrogen bromide)

Start (Å)
O -2.0 0.8 -3.3
C -1.5 0.5 -2.1
C -1.1 0.2 -1.0
C -0.6 -0.1 0.4
C 0.4 0.9 1.0
C 1.1 -0.3 1.6
C 0.4 -1.2 0.6
Br 1.6 -1.4 -1.0
H -1.3 0.7 -3.9
H -1.4 -0.3 1.0
H 1.0 1.4 0.3
H -0.1 1.6 1.7
H 0.7 -0.6 2.6
H 2.2 -0.3 1.7
H 0.1 -2.2 0.8

Saddle point (Å), 246 kJ/mol above the start
O -1.3 0.6 -3.4
C -1.2 0.4 -2.1
C -1.1 0.3 -1.0
C -0.9 0.0 0.4
C 0.1 1.0 1.3
C 0.8 -0.3 1.7
C 0.0 -1.1 0.9
Br 2.0 -1.2 -1.1
H -0.5 0.4 -3.9
H -1.8 -0.1 1.0
H 0.7 1.6 0.7
H -0.4 1.5 2.1
H 1.4 -0.6 2.6
H 1.6 -0.5 0.7
H -0.1 -2.2 0.7

Product (Å), +83 kJ/mol from the start
O -0.7 0.4 -3.3
C -0.8 0.3 -2.0
C -0.9 0.2 -0.8
C -1.0 0.0 0.7
C -0.1 1.0 1.6
C 0.5 -0.3 2.1
C -0.3 -1.1 1.3
Br 2.4 -0.8 -2.3
H 0.2 0.1 -3.5
H -2.1 0.1 1.0
H 0.5 1.6 1.0
H -0.6 1.6 2.3
H 1.3 -0.5 2.8
H 1.3 -0.5 -1.4
H -0.3 -2.2 1.2

Bond lengths, start to saddle to product (Å; atoms in order): C6–H14 1.09, 1.23, 3.55; C7–Br8 1.94, 2.80, 4.45; Br8–H14 2.93, 2.00, 1.43


C=CC(C)(Cl)NC → C=C/C(C)=[NH+]/C.[Cl-] (dissociation)

Start (Å)
C -0.2 2.4 -0.9
C 0.5 1.3 -0.9
C 0.3 0.1 0.1
C -0.9 0.3 1.0
Cl 1.9 0.1 1.1
N 0.2 -1.1 -0.7
C 0.1 -2.3 0.0
H 0.1 3.2 -1.6
H -1.0 2.6 -0.2
H 1.3 1.1 -1.6
H -0.9 -0.5 1.8
H -0.7 1.2 1.6
H -1.8 0.3 0.5
H 0.9 -1.1 -1.4
H -0.9 -2.4 0.5
H 0.8 -2.4 0.8
H 0.2 -3.1 -0.7

Saddle point (Å), 62 kJ/mol above the start
C -0.0 2.5 -0.7
C 0.5 1.3 -0.8
C -0.1 0.1 -0.2
C -1.0 0.2 1.0
Cl 2.7 -0.4 0.7
N 0.2 -1.0 -0.6
C -0.1 -2.3 0.0
H 0.4 3.4 -1.2
H -0.9 2.8 -0.0
H 1.3 1.1 -1.5
H -0.6 -0.3 1.8
H -1.2 1.3 1.3
H -2.0 -0.2 0.7
H 1.1 -1.0 -1.2
H -1.1 -2.3 0.4
H 0.7 -2.4 0.8
H 0.1 -3.1 -0.7

Product (Å), +5 kJ/mol from the start
C -0.1 2.6 -0.6
C 0.5 1.3 -0.7
C -0.1 0.2 0.0
C -1.2 0.3 1.0
Cl 2.7 -1.1 -2.0
N 0.5 -0.9 -0.2
C 0.1 -2.2 0.4
H 0.4 3.4 -1.2
H -0.9 2.8 0.0
H 1.3 1.1 -1.3
H -1.1 -0.4 1.8
H -1.4 1.3 1.3
H -2.1 -0.0 0.4
H 1.4 -1.0 -0.9
H -0.9 -2.4 0.2
H 0.3 -2.2 1.5
H 0.7 -3.0 -0.1

Bond lengths, start to saddle to product (Å; atoms in order): C3–Cl5 1.91, 2.94, 3.65